Calculated reactions, lowest barriers found (gas phase, electronic energies; reactants and products apart)

Reactions of C#CN(CC)C(C)C
  C=C=NCC.C=CC   Ea = 48 ± 1 kcal/mol   energy change +7 ± 1 kcal/mol  (loss of propene)
  C=C.C=C=NC(C)C   Ea = 50 ± 1 kcal/mol   energy change +6 ± 1 kcal/mol  (loss of ethylene)
  C=C1CCN1C(C)C   Ea = 87 ± 2 kcal/mol   energy change -17 ± 1 kcal/mol
Reactions of CC=C=C=C=O.Fc1ccsc1
  C[C@@H]1C#CC(=O)[C@H]2SC=C[C@@]12F   Ea = 28 ± 1 kcal/mol   energy change -2 ± 1 kcal/mol  ([4+2] cycloaddition)
  C[C@@H]1C#CC(=O)[C@H]2C(F)=CS[C@H]21   Ea = 31 ± 1 kcal/mol   energy change +1 ± 1 kcal/mol  ([4+2] cycloaddition)
  C[C@@H]1C#CC(=O)[C@]2(F)C=CS[C@H]12   Ea = 33 ± 1 kcal/mol   energy change +1 ± 1 kcal/mol  ([4+2] cycloaddition)
  CC#CC(=C=O)C1(F)C=CSC1   Ea = 40 ± 1 kcal/mol   energy change -16 ± 1 kcal/mol  (addition)
  CCC#CC(=O)c1sccc1F   Ea = 42 ± 1 kcal/mol   energy change -35 ± 1 kcal/mol  (addition)
  C=CC(=C=C=O)C1(F)C=CSC1   Ea = 47 ± 1 kcal/mol   energy change -14 ± 1 kcal/mol  (addition)